[1,5] shift of a group: 10 computed examples (gas phase, electronic energies; closed-shell steps only)

barrier in kJ/mol
- C=NC(=C)NCBr → C=[NH+]C(=C)[N-]CBr: 176 ± 2
- CC1=CCC(C(C)C=O)=C=N1 → CC1=NC#CC[C@H]1[C@@H](C)C=O: 302 ± 3
- COC1ON=C(C)C1=S → COC1S/C1=C(\C)N=O: 174 ± 3
- C=C1N=CC1(Cl)CC → CCC1=CN=C1CCl: 267 ± 9
- O=N/C([SiH3])=C1\CN1 → N=C1CON=C1[SiH3]: 79 ± 2
- O=C=C(Cl)/N=C1/C(=O)NC1O → O=C1NC=C1/N=C(/Cl)C(=O)O: 127 ± 4
- C=C/C(C/C=C\C)=C(/Cl)CF → C=C(Cl)/C(=C\CF)C/C=C\C: 225 ± 3
- C=C/N=C\N(C)C(=O)F → C/N=C/N=C\CC(=O)F: 127 ± 3
- C=NC(N)=C=COC → C#C/C(N)=N\COC: 166 ± 2
- C=C/C(OC)=C(\CF)C(C)S → C=C(/C(=C\CF)OC)C(C)S: 201 ± 3